Calculated reactions (electronic energies, gas phase)

product, barrier (kcal/mol)

C=C1NC=C(NC)CN1
CNC1=CN=C(C)NC1	52.2 ± 0.6
C=C1[N-]C=C(NC)C[NH2+]1	69.1 ± 0.6
C=C1[N-]CC(NC)C=[NH+]1	70.6 ± 0.6
C=CN/C=C(\C=N)NC	80.6 ± 0.7

* * *

CCC(C)(C)C(C)(O)OC
CCC(C)(C)C(C)=O.CO	42.3 ± 0.4
C=C(OC)C(C)(C)CC.O	61.2 ± 0.4
C.CCC(C)(C)C(=O)OC	76.8 ± 0.4
C=O.CCC(C)(C)C(C)O	91.6 ± 2.0
C=C(C)CC.COC(C)O	111.1 ± 0.4
C=C(O)OC.CCC(C)C	111.5 ± 0.4

* * *

C=CC(=C\C)/C(Cl)=C/C
C=CC1=C(Cl)[C@@H](C)[C@@H]1C	37.4 ± 0.6
C/C=C(\Cl)C1=CCC1C	44.9 ± 0.6
C=C/C(Cl)=C(/C=C)CC	75.4 ± 0.6
CC#CCl.CC=C=CC	90.0 ± 0.6